Lowest calculated barriers found (electronic energies, gas phase; relative to separate molecules)

C1=CCC=C1.N=CCC1CCC1
1. NC(CC1CCC1)C1C=CC=C1; barrier 21 ± 1 kcal/mol, ΔE -18 ± 1 kcal/mol  (addition)
2. C1=CCC(N/C=C/C2CCC2)C1; barrier 41 ± 1 kcal/mol, ΔE -12 ± 1 kcal/mol  (addition)

C#CCCC(=N)N
1. C=C=CNC(=C)N; barrier 47 ± 1 kcal/mol, ΔE 15 ± 1 kcal/mol  ([3,3] sigmatropic shift)
2. NC1(N)C=C=CC1; barrier 67 ± 1 kcal/mol, ΔE 45 ± 1 kcal/mol
3. NC12CCC1=CN2; barrier 75 ± 2 kcal/mol, ΔE 39 ± 1 kcal/mol
4. C=C1CCC(N)=N1; barrier 80 ± 2 kcal/mol, ΔE -32 ± 1 kcal/mol